Isomers, calculated energies in kcal/mol (gas phase, no zero-point energy; best shapes found; machine-learned potential, ±0.6 kcal/mol)

CCC(=O)NC(C)(C)CC < CCN(C=O)C(C)(C)CC < C/C=C/N(O)C(C)(C)CC < CCC1ON1C(C)(C)CC < C/C=C\N(O)C(C)(C)CC
0.0, 13.6, 64.3, 66.6, 67.3

C[C@H](N)[C@H]1C[C@@H](O)CS1 < C[C@@H](SCC=O)[C@H](C)N < C/C(N)=C/CC(O)CS < CS[C@H](CC=O)[C@H](C)N < C[C@H](N)/C=C/[C@@H](O)CS
0.0, 14.9, 15.3, 15.8, 22.7

CCC1=CCOC1CC < CC/C=C(/CC)CC=O < CC[C@]12CCO[C@H]1CC2
0.0, 2.2, 4.7

COCOC(=O)OSC < CSOC(=O)COCO < CSOC1(O)COCO1
0.0, 1.2, 5.3

CC(=O)C(C)(Cl)C[SiH3] < CO/C(C)=C(\Cl)C[SiH3] < C=C(Cl)C(C)([SiH3])OC < CO[C@H](C)[C@@]1(Cl)C[SiH2]1
0.0, 26.0, 32.0, 36.7

C[C@H]1CC[C@@H]2S[C@]12C < CC1=C(C)C(S)CC1 < CC/C(C)=C(/C)C=S < C/C=C(\C)CCC=S < C/C=C(\C)C/C=C\S
0.0, 1.6, 16.7, 22.5, 23.0